Isomers by computed energy, kJ/mol (electronic energies, gas phase; best shapes found; from a machine-learned potential)

isomer,energy
CC[C@H]1[C@H](C)C[C@H](N)[C@@]1(C)N,0
CCC[C@H](C)C[C@H](N)C(C)=N,45 ± 3
C=CC[C@H](N)[C@@](C)(N)CCC,79 ± 3
CC[C@H]([C-](C)[NH3+])[C@H](C)CC=N,321 ± 3

isomer,energy
[SiH3]/N=C(/Cl)C1=CCC1,0
[SiH2]=NC(Cl)=C1CCC1,69 ± 2
[SiH2]=[NH+][C-](Cl)C1=CCC1,124 ± 2

isomer,energy
C=N/C=C(\CC)C(CS)OC,0
C/N=C\C(=C\OC)C(C)SC,15 ± 3
C/C=C(\C=N/C)C(CS)OC,16 ± 3

isomer,energy
C=CC1(C)P/C1=C/C=O,0
C=CC(C)(P)C#CC=O,60 ± 3
C=CC1(C)PC1=C=CO,95 ± 3
C=CC1(P)CC1=C=CO,161 ± 3
C=C1C(=C=CO)C1(C)P,183 ± 3
C[C@]1(P)C2=C=COC[C@@H]21,246 ± 3

isomer,energy
C=C/C(N)=C/B(N)C(C)N,0
C[C@H](N)B(N)[C@@H]1CC=C1N,52 ± 3
C[C@H](N)B(N)[C@H]1C(=N)[C@H]1C,91 ± 3
C/C=C(N)\C=[B-](/N)C(C)=[NH2+],98 ± 9
C=C=C(N)/C=[B-](\[NH3+])C(C)N,217 ± 3

isomer,energy
S=C[C@H]1C=C2N=C[SiH2][C@H]2O1,0
C#CC1=NC[SiH2]C1OC=S,50 ± 3
OC1[SiH2]C=NC1=C=CC=S,65 ± 3
C#C[C@@H]1N=C[SiH2][C@H]1OC=S,69 ± 3
S[C@H]1C=C=C2N=C[SiH2][C@H]2O1,119 ± 3
O=C[SiH2]/C=N\C#C/C=C\S,124 ± 3

isomer,energy
C/C=C(/C#N)C(=O)SC(F)=S,0
CC1N=C(SC(F)=S)C1=C=O,133 ± 3
C/C=N/C(=C=C=O)SC(F)=S,137 ± 3
CC1=NC(SC(F)=S)=C1C=O,220 ± 3

isomer,energy
C[C@H]1S[C@H](S)[C@@H]1O,0
C=CC(O)C(S)S,43 ± 2
C[C@H]1O[C@@H]1C(S)S,77 ± 2
C[C@H]1O[C@H]1C(S)S,81 ± 2

isomer,energy
CN1COCCC1F,0
C[C@H]1OCN(C)[C@H]1F,7 ± 2
C=CC(F)N(C)CO,55 ± 2
CN(CO)C/C=C/F,86 ± 2

isomer,energy
NC1(N)CCCNC1,0
CCCNCC(=N)N,21 ± 2
[CH2-][NH2+]CCCC(=N)N,268 ± 2
NC1(N)C[CH-]C[NH2+]C1,280 ± 2
NC1([NH3+])[CH-]CCNC1,346 ± 2